[1,3] hydrogen shift: 25 computed examples (gas phase, electronic energies; closed-shell steps only; ±0.6 kcal/mol)

(barrier, reaction energy; kcal/mol)
CC1=C=C(S)CCC1N>>CC1=CC(=S)CCC1N  23  -46
CCC1(C)CC(S)=C=NO1>>CCC1(C)CC(=S)C=NO1  24  -46
C[C@@H](CN)[C@](C)(N)S>>C[C@@H](CN)[C@](C)([NH3+])[S-]  29  13
N#C/C=C(O)\N=C\O>>N#C/C=C([O-])\[NH+]=C\O  39  14
CC/C(CNNC)=C(/N)O>>CCC(CNNC)C(N)=O  47  -24
CC(=O)Nc1cccnc1OS(=O)(=O)O>>C/C(O)=N\c1cccnc1OS(=O)(=O)O  48  11
C=CCc1cccnc1C(N)=O>>C=CCc1cccnc1C(=N)O  48  16
NC(=O)c1cccnc1OO>>N=C(O)c1cccnc1OO  52  13
CS(=O)c1ncccc1CC#N>>[CH2-][S+](O)c1ncccc1CC#N  54  29
CNN/C(=C\CN)NC>>C[N-]/C(=C/CN)[NH2+]NC  54  32
CC/C=C(\NCC)OC>>CCC/C(=N/CC)OC  57  -8
NCNC(=O)CS>>NCN/C(O)=C\S  62  20
N=CC1=NCCC(=N)C1>>N=CC1=NCCC(N)=C1  63  -4
CN(C)c1cccnc1OS(=O)(=O)O>>C[NH+](C)c1[c-]ccnc1OS(=O)(=O)O  63  52
CC/C(C#N)=N/CN=O>>C/C=C(\C#N)NCN=O  66  0
CC(=O)N(C)SCN>>C=C(O)N(C)SCN  69  20
CC(=O)Cc1ncccc1F>>C=C(O)Cc1ncccc1F  69  9
C#Cc1cccnc1OS(C)(=O)=O>>C#Cc1cccnc1OS(=C)(=O)O  70  44
CC(F)CN(C)C>>C[C-](F)C[NH+](C)C  71  67
CCC(=N)C(C)=O>>C=C(O)C(=N)CC  71  6
C=C(C)C(C=O)SC>>C=C(C)/C(=C\O)SC  71  3
C=C1CC1C(=O)S>>C=C1C/C1=C(\O)S  71  25
O=C(O)Cc1cccnc1C(F)F>>OC(O)=Cc1cccnc1C(F)F  79  21
C=CCc1ncccc1N>>C/C=C/c1ncccc1N  81  -3
Nc1cccnc1C=O>>N=C1C=CC=NC1C=O  84  36